Computed reactions and their energies (electronic energies, gas phase; products apart; machine-learned potential, ±0.6 kcal/mol)

O=C1CC[Si](S)(Br)N1

| product | reaction energy (kcal/mol) | kind |
|---|---|---|
| O=C1CC[Si]([S-])(Br)[NH2+]1 | +22.4 | [1,3] hydrogen shift |
| OC1=[NH+][Si]([S-])(Br)CC1 | +18.3 | [1,5] hydrogen shift |
| Br.O=C1CC[Si](=S)N1 | +43.6 | loss of hydrogen bromide |
| OC1=N[Si](S)(Br)CC1 | +13.0 | [1,3] hydrogen shift |
| CCC(=O)N[Si](=S)Br | +18.3 |  |
| OC1=CC[Si](S)(Br)N1 | +23.5 | [1,3] hydrogen shift |
| CC[Si](S)(Br)N=C=O | +1.2 |  |